Calculated reaction energies (gas phase, no zero-point energy; relative to separate molecules; products apart, ions in contact; closed-shell steps only)

C=C1C(=C=S)[NH:2][O:1]1>>C=C(C(C#[S+])=[NH:2])[O-:1]
broken O1–N2
ΔE = -79 ± 9 kJ/mol

C=[C:1]1C(=C=S)N[O:2]1>>C=[C:1]=C(C#[S+])N[O-:2]
broken C1–O2
ΔE = 116 ± 2 kJ/mol

S=[C:2]=C1NOC1=[CH2:1]>>S=[C:2]1C2=C(ON2)[CH2:1]1
formed C1–C2
ΔE = 159 ± 2 kJ/mol

C=CO[O:1][O:2]C.C[C:3]1=C(N)P1>>C=CO[O-:1].C[O:2][C:3]1(C)PC1=[NH2+]
broken O1–O2; formed O2–C3
ΔE = -29 ± 9 kJ/mol

CC1=C(N)[PH:3]1.COOO[CH:2]=[CH2:1]>>COOO[CH2:2][CH2:1][P:3]1C(C)=C1N
broken P3–H4; formed C1–P3, C2–H4
ΔE = -126 ± 3 kJ/mol

COC([N:3](C)[O:2]C#[CH:1])=[CH2:4]>>CO/C(=[N:3]/C)[CH2:4][CH:1]=C=[O:2]
broken O2–N3; formed C1–C4
ΔE = -355 ± 3 kJ/mol

C=C(OC)[N:3](C)[O:2]C#[CH:1]>>C=C(OC)[N:3](C)[CH:1]=C=[O:2]
broken O2–N3; formed C1–N3
ΔE = -268 ± 3 kJ/mol

C[C@H:1]1[C@@H](Cl)[C@H:2]1[SH:3]>>C[CH2:1]C(Cl)[CH:2]=[S:3]
broken C1–C2, S3–H4; formed C1–H4
ΔE = -46 ± 2 kJ/mol

C[C@@H]1[C@H:1]([SH:2])[C@@H:3]1Cl>>CC([CH:1]=[S:2])[CH2:3]Cl
broken C1–C3, S2–H4; formed C3–H4
ΔE = -46 ± 2 kJ/mol

C[C@@H:1]1[C@H]([SH:2])[C@@H:3]1[Cl:4]>>C[C@:1]12[C@H]([S:2]1)[CH2:3]2.[ClH:4]
broken C1–H5, S2–H6, C3–Cl4; formed C1–S2, C3–H5, Cl4–H6
ΔE = 113 ± 2 kJ/mol

CC1=C(N2OO2)[CH2:1][CH:2]1N>>C/C(C(N1OO1)=[CH2:1])=[CH:2]\N
broken C1–C2
ΔE = -40 ± 3 kJ/mol

CCOC(F)=[NH:3].SC/[CH:1]=[C:2]1/CO1>>CCO/C(F)=[N:3]/[C:2]1([CH2:1]CS)CO1
broken N3–H4; formed C1–H4, C2–N3
ΔE = -119 ± 4 kJ/mol